Computed barriers for different R in [R]c1ccccn1 with hydrogen fluoride (addition) (gas phase, electronic energies; relative to separate molecules; closed-shell steps only; lowest routes found; from a machine-learned potential, ±3 kJ/mol)

R = formyl: F.O=Cc1ccccn1 → O=CC1=CCC(F)C=N1

R,barrier / kJ/mol,reaction energy / kJ/mol
vinyl,284,84
formyl,285,95
H,285,89
methylsulfinyl,285,88
cyclobutyl,285,92
isopropyl,285,88
fluoromethyl,287,89
2-oxopropyl,289,91